Computed reactions, easiest found (gas phase, electronic energies; products apart; closed-shell steps only; from a machine-learned potential, ±0.4 kcal/mol)

COC(C)NP
- C/C=N/P.CO: Ea = 57.0 kcal/mol   reaction energy 19.2 kcal/mol
- C/C=N\P.CO: Ea = 59.3 kcal/mol   reaction energy 22.3 kcal/mol
- C=CNP.CO: Ea = 65.0 kcal/mol   reaction energy 18.4 kcal/mol
- C=COC.NP: Ea = 75.2 kcal/mol   reaction energy 21.5 kcal/mol
- CCOC.N=P: Ea = 76.0 kcal/mol   reaction energy 28.4 kcal/mol
- CC=O.CNP: Ea = 76.6 kcal/mol   reaction energy 9.8 kcal/mol
- C.CO/C=N\P: Ea = 93.0 kcal/mol   reaction energy 16.4 kcal/mol